Calculated reactions, lowest barriers found (electronic energies, gas phase; machine-learned potential, ±0.6 kcal/mol)

reaction, reaction energy, barrier (kcal/mol)
BCC(=C=C)C(=C)C>>BCC1=C(C)CC1=C  -8.0  34.9
BCC(=C=C)C(=C)C>>BCC(C#C)=C(C)C  -0.6  50.5
BCC(=C=C)C(=C)C>>C=CC1=C(C)CBC1  -39.5  53.5
BCC(=C=C)C(=C)C>>BC1C(=C)C1=C(C)C  8.3  60.2